Calculated relative energies of isomers, kcal/mol (gas phase, no zero-point energy; best shapes found; ±0.6 kcal/mol)

isomer,energy
CC(CC(=O)O)/N=C\N,0.0
CC(C=C(O)O)NC=N,16.4
CC(C=C(O)O)/N=C\N,22.2
C/C(CC(O)O)=N/C=N,22.6
C=C(O)OC(N)/N=C/C,36.9

isomer,energy
C[SiH2]CC1=C(C)NCC1,0.0
C[SiH2]CC1(C(C)=N)CC1,14.7
C=[NH+][C-](C)C(=C)C[SiH2]C,38.9

isomer,energy
CC1=CC(N)C(C)=CC1,0.0
C[C@H]1C(N)=C[C@@]2(C)C[C@@H]12,9.2
CC1=CC[C@H](C)[C@H]2N[C@@H]12,15.7
C/C=C/C/C(C)=C\C=N,17.4

isomer,energy
CC[C@H](O)[C@@H](O)C(=S)NC,0.0
CC[C@H](O)[C@@H](O)/C(S)=N/C,13.6
CC[C@@H]1O[C@](S)(NC)[C@@H]1O,27.2

isomer,energy
C=CNC(=N)C(Cl)OC,0.0
C/C=N/C(=N)C(Cl)OC,0.2
C/C=N/C(N)=C(/Cl)OC,7.7

isomer,energy
O=C[C@](F)(Br)N[C@H]1CN1,0.0
OCC(F)(Br)NC1=NC1,3.9
OC[C@](F)(Br)N[C@H]1C=N1,9.8
F[C@]1(Br)CON2C[C@@H]2N1,29.9